Calculated barriers (gas phase, electronic energies; relative to separate molecules; closed-shell steps only)

Start: COc1ccc([C@@H]2N[C@H]2N)cc1

| product | barrier (kcal/mol) |
|---|---|
| COc1ccc(/C=[NH+]/[CH-]N)cc1 | 34.3 ± 0.8 |
| COc1ccc(C(N)C=N)cc1 | 52.0 ± 2.2 |
| COc1ccc(C2C=N2)cc1.N | 58.3 ± 0.8 |
| COC1=CC/C(=C\C(=N)N)C=C1 | 70.1 ± 0.8 |

Start: C=C=C1[C@H](C)O[C@@H]1CC

| product | barrier (kcal/mol) |
|---|---|
| CC#CC(C)O/C=C/C | 55.0 ± 0.4 |
| C=C=C(/C=C\C)C(C)O | 64.6 ± 0.4 |
| C=C=C=CCC.CC=O | 64.9 ± 0.4 |
| C=C=C=CC.CCC=O | 65.5 ± 0.4 |

Start: COC(=S)N1NCOC1=O

| product | barrier (kcal/mol) |
|---|---|
| CSC(=O)N1NCOC1=O | 51.0 ± 0.7 |
| CO/C(S)=N/C(=O)OC=N | 57.5 ± 2.1 |
| COC(=S)OC1=NNCO1 | 62.1 ± 0.7 |
| COC1=NNCO1.O=C=S | 69.2 ± 0.7 |
| CO[C]S.O=C1N=NCO1 | 70.8 ± 0.7 |
| COC1=NC(=O)OCNS1 | 76.5 ± 2.1 |
| COC(=S)N(C=O)NC=O | 88.8 ± 0.7 |

Start: FC[C@@H]1N[C@H]1c1ccccc1

| product | barrier (kcal/mol) |
|---|---|
| FC/C=[NH+]/[CH-]c1ccccc1 | 39.8 ± 0.8 |
| N=C(CF)Cc1ccccc1 | 63.0 ± 2.1 |
| FCC/N=C/c1ccccc1 | 68.9 ± 0.8 |

Start: CCC(F)[BH2-][O+](C)CC(S)S

| product | barrier (kcal/mol) |
|---|---|
| CC[C@@H](F)[BH2-][O+](C)[C@@H](S)CS | 50.3 ± 0.8 |
| CC(S)S.CCC(F)BOC | 60.7 ± 0.8 |
| C.CCC(F)BOCC(S)S | 62.8 ± 0.8 |

Start: C=NC(=C)CO.CB(CO)N=O

| product | barrier (kcal/mol) |
|---|---|
| C=NC(O)(CO)CCB(C)N=O | 81.5 ± 2.2 |